Isomers by computed energy, kJ/mol (gas phase, no zero-point energy; best shapes found; from a machine-learned potential, ±3 kJ/mol)

isomer,energy
C#C[BH2-]C(N)=[OH+],0
C#CC1(O)[BH2-][NH2+]1,89
BC(N)(O)C#C,152

isomer,energy
C=C(C)/C(N)=C(\C)OC,0
COC1(C)CC(C)=C1N,10
COC(C)CC(C)=C=N,35

isomer,energy
O=[N+]([O-])CCCCCO,0
O=NOCCCCCO,15
[O-]/[N+](O)=C\CCCCO,54

isomer,energy
CNC[C@@H]1NCO[C@@H]1C,0
C=N[C@@H](CNC)[C@@H](C)O,21
C=CC(CNC)NCO,51
CCOC/N=C/CNC,59

isomer,energy
CC1=NNC1F,0
C/C(=C\F)N=N,1
CC1N=[NH+][C-]1F,142

isomer,energy
CBS/C=N/CCC(=O)O,0
BS/C(C)=N/CCC(=O)O,35
C[BH2-][S+]=C=NCCC(=O)O,106
C[BH2-]/[S+]=C1\N=CCC(O)O1,202

isomer,energy
CNCC1=CCC(=O)C1C,0
CNCC1=C(C)C(O)=CC1,31
CNCC1=CCC(O)=C1C,35
CNCC1=C(C)C(O)C=C1,63
CNCC1=C2CC2(O)CC1,263

isomer,energy
[N-]=[N+]=NC(=O)CCC[N+](=O)[O-],0
[N-]=[N+]=NC(=O)CCCON=O,7
[N-]=[N+]=NC(=O)CC/C=[N+](\[O-])O,45
[N-]=[N+]=N[N+](=O)CCCC(=O)[O-],153

isomer,energy
CO/C=C/NCC#N,0
C=C=NC(C=N)OC,75
C=C1[N-]C(OC)C=[NH+]1,115
C#CN1[C@@H](N)[C@@H]1OC,183

isomer,energy
C[C@@H](SN=O)[C@H](Br)C#N,0
C[C@@](S)(N=O)[C@H](Br)C#N,25
C[C@](Br)(N=O)[C@@H](S)C#N,27
C[C@@]1([C@H](Br)C#N)SN1O,34
C[C@]1(N=O)SC(=N)[C@H]1Br,41
C[C@@]([S-])([NH+]=O)[C@H](Br)C#N,79